Computed reactions and their energies (gas phase, no zero-point energy; products apart, ions in contact; closed-shell steps only)

Reactant: CC/N=C/C(=O)N(C)C
Product: C=[N+](C)/C([O-])=C\NCC
Reaction energy: 45.8 ± 2.1 kcal/mol

Reactant: CC/N=C/C(=O)N(C)C
Product: CCN=C=C([O-])[NH+](C)C
Reaction energy: 57.3 ± 0.6 kcal/mol

Reactant: CC/N=C/C(=O)N(C)C
Product: C/C=N/C=C(/O)N(C)C
Reaction energy: 18.7 ± 0.6 kcal/mol

Reactant: N#CC/C([O-])=C\Br
Product: N#C[CH-]/C(O)=C\Br
Reaction energy: 8.0 ± 0.5 kcal/mol

Reactant: N#CC/C([O-])=C\Br
Product: N#CCC=C=O.[Br-]
Reaction energy: -21.5 ± 0.6 kcal/mol

Reactant: N#CC/C([O-])=C\Br
Product: N#C/C=C(\[O-])CBr
Reaction energy: -13.6 ± 0.5 kcal/mol

Reactant: N#CC/C([O-])=C\Br
Product: N#CC/C(O)=[C-]\Br
Reaction energy: 26.4 ± 0.5 kcal/mol

Reactant: CC/C=C(\N)C(=N)CC#N
Product: N#CC/C(N)=C(\N)C1CC1
Reaction energy: 15.1 ± 0.7 kcal/mol

Reactant: CC/C=C(\N)C(=N)CC#N
Product: C=C=NC(CC)C(N)=C=N
Reaction energy: 47.1 ± 0.7 kcal/mol

Reactant: CC/C=C(\N)C(=N)CC#N
Product: CC/C=C1\NC(=N)CC1=N
Reaction energy: -6.6 ± 0.7 kcal/mol

Reactant: CC/C=C(\N)C(=N)CC#N
Product: CCC1C(=N)CC(=N)C1=N
Reaction energy: 0.1 ± 0.7 kcal/mol

Reactant: CC/C=C(\N)C(=N)CC#N
Product: CC#N.CC/C=C(\N)C#N
Reaction energy: 7.6 ± 0.7 kcal/mol

Reactant: C#C/C=C(/C#CCC)N=C
Product: CCC#CC1=NCC=C=C1
Reaction energy: 6.9 ± 0.7 kcal/mol